Loss of hydrogen: 12 computed examples (gas phase, no zero-point energy; closed-shell steps only)

barrier in kcal/mol
OC1C=CCN1 → O=C1C=CCN1.[H][H]: 70.2 ± 0.5
CBCCCC → CB1CCC1C.[H][H]: 50.1 ± 0.5
OC([SiH3])C#CS → SC#CC1O[SiH2]1.[H][H]: 63.5 ± 0.4
OC1CCOC1(Cl)Cl → O=C1CCOC1(Cl)Cl.[H][H]: 95.0 ± 0.6
CCN(C[SiH3])C(C)N → CCN1C[SiH2]NC1C.[H][H]: 49.2 ± 0.6
NC1=NCSC1 → N=C1CSC=N1.[H][H]: 93.5 ± 0.4
C/N=C(/O)CCl → C=N/C(O)=C\Cl.[H][H]: 73.1 ± 0.4
CC1=C(O)CCC(F)(Cl)C1 → C=C1CC(F)(Cl)CCC1=O.[H][H]: 64.7 ± 0.7
CCCC(O)(C#N)[SiH2]N → CCC[C@@]1(C#N)O[Si@@H]1N.[H][H]: 55.2 ± 0.6
C1=NCSCCN1 → C=N/C=N\CC=S.[H][H]: 98.0 ± 0.5
C/C(O)=C/C(O)O → C/C(O)=C/C(=O)O.[H][H]: 55.6 ± 0.3
CC(C)(CS)NCS → CC(C)(CS)NC=S.[H][H]: 74.2 ± 0.6